Lowest calculated barriers found (electronic energies, gas phase; products apart; from a machine-learned potential, ±0.6 kcal/mol)

From CC(=N)C1=NCC1CCl

| product | barrier (kcal/mol) | reaction energy (kcal/mol) | kind |
|---|---|---|---|
| C=N/C(=C/CCl)C(C)=N | 35.8 | 2.8 | ring opening |
| C=C1CN=C1C(C)=N.Cl | 63.1 | 20.9 | loss of hydrogen chloride |
| C/C(N)=C1\N=CC1CCl | 81.0 | 6.3 | [1,5] hydrogen shift |
| CC1=N[C@]12NC[C@H]2CCl | 93.4 | 25.2 |  |
| C.N#CC1=NCC1CCl | 103.5 | 13.3 | loss of methane |